Calculated reaction path (gas phase, electronic energies; machine-learned potential, ±6 kJ/mol)

C=C1NO/C1=C(\C)N=C=N → C=C([NH-])C(=O)/C(C)=N/C#[NH+] (ring opening)

Reactant (Å):
C -2.4 -1.2 1.0
C -1.5 -1.4 0.0
N -1.4 -2.3 -1.0
O -0.1 -1.7 -1.4
C -0.2 -0.8 -0.5
C 0.5 0.3 -0.2
C 1.8 0.6 -1.0
N 0.2 1.1 0.8
C 0.7 2.2 1.2
N 1.3 3.1 1.7
H -3.2 -1.8 1.1
H -2.3 -0.4 1.7
H -1.1 -3.3 -0.7
H 2.7 0.6 -0.4
H 1.9 -0.2 -1.8
H 1.7 1.6 -1.5
H 1.0 4.0 1.4

Transition state (Å), 99 kJ/mol above it:
C -2.3 -1.0 0.8
C -1.4 -1.4 0.0
N -1.5 -2.5 -0.9
O 0.3 -1.9 -1.3
C -0.1 -1.0 -0.4
C 0.6 0.2 -0.2
C 1.7 0.7 -1.1
N 0.2 1.0 0.9
C 0.7 2.1 1.2
N 1.2 3.0 1.8
H -3.3 -1.5 0.8
H -2.1 -0.2 1.5
H -1.1 -3.3 -0.6
H 2.7 0.6 -0.5
H 1.8 0.0 -2.0
H 1.6 1.7 -1.4
H 0.8 4.0 1.5

Product (Å), at -46 kJ/mol:
C -2.4 -0.6 0.4
C -1.5 -1.5 -0.2
N -1.8 -2.7 -0.4
O 0.4 -1.7 -1.6
C -0.1 -1.0 -0.7
C 0.6 0.2 -0.2
C 1.8 0.6 -0.9
N 0.1 0.8 0.9
C 0.6 1.8 1.5
N 1.1 2.6 2.2
H -3.4 -1.1 0.7
H -2.2 0.4 0.6
H -1.0 -3.2 -1.0
H 2.6 0.6 -0.1
H 2.1 -0.0 -1.7
H 1.7 1.7 -1.2
H 1.0 3.6 2.1

Bond lengths, start to saddle to product (Å; atoms in order): N3-O4 1.49, 2.01, 2.72


Br[C@@]12C=C=C[C@@H](NC1)O2 → C#C/C=C\NCC(=O)Br

Reactant (Å):
Br -2.7 1.4 -0.5
C -1.0 0.6 -0.2
C 0.3 1.4 -0.5
C 1.2 0.7 -1.1
C 1.3 -0.6 -1.3
C 0.3 -1.3 -0.4
N 0.3 -0.9 1.0
C -0.7 0.1 1.2
O -1.0 -0.6 -0.8
H 0.4 2.3 0.1
H 1.6 -1.1 -2.2
H 0.2 -2.3 -0.5
H 1.2 -0.5 1.2
H -0.4 0.9 1.9
H -1.6 -0.3 1.6

Transition state (Å), 105 kJ/mol above it:
Br -2.6 1.8 -0.3
C -1.1 0.5 -0.3
C 0.3 1.5 -0.6
C 1.2 0.7 -1.0
C 1.4 -0.7 -1.2
C 0.6 -1.3 -0.2
N 0.4 -0.8 1.0
C -0.8 -0.0 1.2
O -1.3 -0.5 -1.0
H 0.3 2.4 -0.2
H 1.7 -1.2 -2.1
H 0.2 -2.3 -0.4
H 1.2 -0.1 1.2
H -0.7 0.8 1.9
H -1.6 -0.6 1.5

Product (Å), at -134 kJ/mol:
Br -2.4 1.3 -0.6
C -2.4 -0.6 0.1
C 2.1 2.3 -0.6
C 1.9 1.2 -0.8
C 1.6 -0.2 -1.1
C 0.7 -0.8 -0.3
N 0.0 -0.3 0.8
C -1.3 -0.8 1.1
O -3.2 -1.3 -0.3
H 2.4 3.4 -0.4
H 2.1 -0.7 -1.8
H 0.4 -1.9 -0.5
H 0.1 0.7 0.8
H -1.6 -0.4 2.0
H -1.2 -1.9 1.2

Bond lengths, start to saddle to product (Å; atoms in order): C2-C3 1.54, 1.77, 5.41; C6-O9 1.44, 2.18, 3.87